[R]C=NOC(=O)CCO: calculated barriers against R (electronic energies, gas phase; lowest routes found; from a machine-learned potential)

R = cyano: N#C/C=N/OC(=O)CCO → N#CC#N.O=C(O)CCO

barrier, kJ/mol
C=NOC(=O)CCO → C#N.O=C(O)CCO: 148 ± 2
O=C(CCO)O/N=C/c1ccc(C(F)(F)F)cc1 → N#Cc1ccc(C(F)(F)F)cc1.O=C(O)CCO: 173 ± 5
N#C/C=N/OC(=O)CCO → N#CC#N.O=C(O)CCO: 164 ± 3
O=C(CCO)O/N=C/CCl → N#CCCl.O=C(O)CCO: 164 ± 3
NC/C=N/OC(=O)CCO → N#CCN.O=C(O)CCO: 162 ± 3